Calculated relative energies of isomers, kcal/mol (gas phase, electronic energies; best shapes found; machine-learned potential, ±0.7 kcal/mol)

C/C(C#N)=C/CC1C=C1 < CC1=CC[C@H]2[C@H]3N=C1[C@@H]23 < C=CC(C)=C=NC1C=C1 < C/C=C(/C)C1=NC12C=C2
0.0, 13.2, 27.2, 42.4

CCC(/C=C/N(C)C=O)SC < CCC(SC)C(=C\O)/C=N/C < CC[C@@H]1SC[C@@H]2[C@@H]1[C@H](O)N2C < CC[C@H](SC)C1=CN(C)[C@H]1O
0.0, 11.7, 20.8, 31.3